Loss of ammonia, calculated barrier and reaction energy (electronic energies, gas phase; products apart; closed-shell steps only; ±0.7 kcal/mol)

barrier, reaction energy in kcal/mol
NOCC(=O)C[SiH3]>>N.O=CC(=O)C[SiH3]  57  -31
CC[C@]1(N)O[C@@H](Cl)CC[SiH2]1>>C/C=C1\OC(Cl)CC[SiH2]1.N  80  +14
CC(N)(CCl)CCl>>C=C(CCl)CCl.N  78  +19
C=C1CCC1(F)C(=N)N>>C=C1CCC1(F)C#N.N  67  +15
C=C(C(C)C)P(N)C(C)N>>C=CP(N)C(=C)C(C)C.N  76  +17
NCCC1=NCCN(N)C1>>N.NCCC1=NCCN=C1  59  -10
C[C@H]1CO[C@@H]([C@H](N)F)C1=O>>CC1CO/C(=C/F)C1=O.N  71  +27
C[C@H](C#N)[C@](N)(S)CCCO>>CC(C#N)/C(S)=C\CCO.N  74  +15
CC/C(=C(\N)F)C(C)N>>C/C=C(/CC)C(=N)F.N  59  +4
NC1(/N=C(\Cl)Br)CN1>>Cl/C(Br)=N\C1=NC1.N  61  +26
CC/C(=C(\N)F)C(C)N>>C/C=C(\CC)C(=N)F.N  70  +4
C[Si](C)(C=S)C(CN)[SiH](N)N>>C=C([SiH](N)N)[Si](C)(C)C=S.N  55  +16